Isomers, calculated energies in kcal/mol (gas phase, electronic energies; best shapes found; from a machine-learned potential)

O=C1CC(=CCl)C1  0.0
ClC1=CC[C@H]2O[C@@H]12  5.5 ± 0.5
O=CC1C/C1=C/Cl  16.5 ± 0.5
OC1C=C/C1=C/Cl  17.8 ± 0.5
Cl/C=C1/C[C@H]2O[C@@H]12  31.8 ± 0.5
Cl/C=C1\[CH-][O+]=CC1  39.4 ± 2.1

C[Si@@H]1SC(=O)[C@H](Br)[C@H]1O  0.0
C[Si@H](S)[C@@H]1OC(=O)[C@H]1Br  11.1 ± 0.6
C[Si@H](S)[C@H](O)C(Br)=C=O  29.6 ± 0.6
C[Si@H](S)[C@@H]1OC(O)=C1Br  41.3 ± 0.6

C=C[C@@]1(C)C=P[C@](C)(Cl)N1  0.0
C=C1[C@H]2P[C@](C)(Cl)N[C@@]12C  19.6 ± 0.7
C[C@@]12[C@H]3P[C@](C)(Cl)N1[C@]32C  30.0 ± 0.7

C[C@@H]1CNCC[C@@H]1S  0.0
C[C@H]1S[C@@H]1[C@H](C)CN  7.5 ± 0.6
C=C[C@H](S)[C@H](C)CN  15.4 ± 0.6

CN[SiH2][C@]1([C@@H](C)N=N)CCO1  0.0
C=NN(N)[C@]1([SiH3])OCC[C@H]1C  17.8 ± 0.8
C=NN(N)[C@H](C)[C@@]1([SiH3])CCO1  36.5 ± 0.8
C=NN(N)C(C)C(=[SiH2])CCO  44.7 ± 0.8

BC1=CCN2CON=CC12Cl  0.0
BC#CC1(Cl)C=NOCN1C  31.0 ± 0.8
BC=C=C(Cl)/C=N\OCN=C  46.2 ± 0.8